Lowest calculated barriers found (electronic energies, gas phase; products apart)

**C/N=C1/CCCC1S**

| product | barrier (kcal/mol) | reaction energy (kcal/mol) | kind |
|---|---|---|---|
| CN[C@]12CCC[C@H]1S2 | 52.8 ± 0.6 | -2.3 ± 0.6 |  |
| C=NC1=CCCC1.S | 55.2 ± 0.6 | 21.6 ± 0.6 | loss of hydrogen sulfide |
| CNC1=CCCC1S | 73.5 ± 0.6 | -0.8 ± 0.6 | [1,3] hydrogen shift |
| CCCC1S/C1=N\C | 77.4 ± 0.6 | 15.8 ± 0.6 |  |
| CCC/C(C=S)=N/C | 78.4 ± 0.6 | 17.1 ± 0.6 |  |
| CN[C@]12CC[C@H]1[C@H]2S | 98.6 ± 2.1 | 35.3 ± 0.6 |  |